Computed reactions and barriers (gas phase, electronic energies; products apart; closed-shell steps only)

C=[C:1]1C(N(O)C(C)N=S)=N[CH2:2]1 → C=[C:1]=C(N=[CH2:2])N(O)C(C)N=S (ring opening): broken C1-C2; barrier 43.1 ± 2.1 kcal/mol, ΔE 16.1 ± 2.1 kcal/mol

* * *

O=C1CO[C:2]1([NH2:1])[Br:3] → O=C1CO[C:2]1=[NH:1].[BrH:3] (loss of hydrogen bromide): broken N1-H4, C2-Br3; formed Br3-H4; barrier 19.6 ± 0.5 kcal/mol, ΔE 11.4 ± 0.6 kcal/mol

N[C:1]1([Br:2])C(=O)[CH2:4][O:3]1 → N[C:1](C(=O)[CH2:4][Br:2])=[O:3] (rearrangement): broken C1-Br2, O3-C4; formed Br2-C4; barrier 33.6 ± 0.5 kcal/mol, ΔE -34.4 ± 0.5 kcal/mol

N[C:1]1([Br:2])O[CH2:3][C:4]1=O → N[C:1]1([C:4](=O)[Br:2])O[CH2:3]1 (rearrangement): broken C1-Br2, C3-C4; formed C1-C3, Br2-C4; barrier 35.1 ± 0.5 kcal/mol, ΔE -0.2 ± 0.5 kcal/mol

O=C1C[O:3][C:2]1(Br)[NH2:1] → O=C(C[OH:3])[C:2](Br)=[NH:1] (rearrangement): broken N1-H4, C2-O3; formed O3-H4; barrier 37.8 ± 0.5 kcal/mol, ΔE -10.9 ± 0.5 kcal/mol

N[C:1]1(Br)[O:2][CH2:3][C:4]1=O → N[C:1]Br.[O+]#[C-:4].[O:2]=[CH2:3] (fragmentation): broken C1-O2, C1-C4, C3-C4; barrier 59.5 ± 0.5 kcal/mol, ΔE 43.1 ± 0.5 kcal/mol

* * *

CC(=N)C1=C=[CH:1][P:2]2C[CH:3]1[O:4]2 → CC(=N)/C(C#[CH:1])=[CH:3]/C[P:2]=[O:4] (rearrangement): broken C1-P2, C3-O4; barrier 13.0 ± 0.7 kcal/mol, ΔE -21.6 ± 0.7 kcal/mol

CC(=N)[C:1]1=C=C[P:2]2C[CH:3]1[O:4]2 → CC(=N)[C:1]#C/C=[P:2]\C[CH:3]=[O:4] (rearrangement): broken C1-C3, P2-O4; barrier 27.6 ± 0.7 kcal/mol, ΔE -7.6 ± 0.7 kcal/mol

CC(=N)C1=C=[CH:1][P:2]2O[CH:4]1[CH2:3]2 → CC(=N)/C(C#[CH:1])=[CH:4]/O[P:2]=[CH2:3] (rearrangement): broken C1-P2, C3-C4; barrier 33.0 ± 0.7 kcal/mol, ΔE -7.4 ± 0.7 kcal/mol

* * *

CN(C)[CH2:1][C:2](=O)[N:3]=[N+:4]=[N-] → CN(C)[CH2:1][N:3]=[C:2]=O.N#[N:4] (loss of nitrogen): broken C1-C2, N3-N4; formed C1-N3; barrier 27.2 ± 0.6 kcal/mol, ΔE -58.1 ± 0.6 kcal/mol

CN(C)[CH2:1][C:2](=O)[N:3]=[N+]=[N-:4] → CN(C)[CH:1]=[C:2]=O.[N+](=[N-:3])=[NH:4] (fragmentation): broken C1-H5, C2-N3; formed N4-H5; barrier 61.4 ± 0.6 kcal/mol, ΔE 38.8 ± 0.6 kcal/mol

CN(C)[CH2:1]C(N=[N+]=[N-])=[O:2] → CN(C)/[CH:1]=C(\N=[N+]=[N-])[OH:2] ([1,3] hydrogen shift): broken C1-H3; formed O2-H3; barrier 71.5 ± 0.6 kcal/mol, ΔE 21.5 ± 0.6 kcal/mol

C[N:3](CC(=O)N=[N+:1]=[N-:2])[CH3:4] → C[N:3]1CC([O-])=N/[N+:1]1=[N:2]/[CH3:4] (rearrangement): broken N3-C4; formed N1-N3, N2-C4; barrier 102.0 ± 2.1 kcal/mol, ΔE 27.5 ± 0.6 kcal/mol

* * *

CC(=O)CCC(N=[N+]=[N-:2])=[O:1] → CC(=O)CCc1nn[n:2][o:1]1 (ring closure (ring of 5)): formed O1-N2; barrier 20.3 ± 0.7 kcal/mol, ΔE 13.3 ± 0.7 kcal/mol

CC(=O)C[CH2:1][C:2](=O)[N:3]=[N+:4]=[N-] → CC(=O)C[CH2:1][N:3]=[C:2]=O.N#[N:4] (loss of nitrogen): broken C1-C2, N3-N4; formed C1-N3; barrier 28.9 ± 0.7 kcal/mol, ΔE -51.6 ± 0.7 kcal/mol

CC(=O)C[CH2:1][C:2](=O)[N:3]=[N+]=[N-:4] → CC(=O)C[CH:1]=[C:2]=O.[N+](=[N-:3])=[NH:4] (fragmentation): broken C1-H5, C2-N3; formed N4-H5; barrier 59.3 ± 0.7 kcal/mol, ΔE 36.6 ± 0.7 kcal/mol

* * *

CCC(C)(C)C[C:1](C)([CH3:2])[OH:3] → CCC(C)(C)C[C:1](C)=[CH2:2].[OH2:3] (loss of water): broken C1-O3, C2-H4; formed O3-H4; barrier 70.0 ± 0.4 kcal/mol, ΔE 11.9 ± 0.4 kcal/mol

CCC(C)(C)[CH2:1][C:2](C)(C)[OH:3] → CCC(C)(C)[CH3:1].C[C:2](C)=[O:3] (loss of acetone): broken C1-C2, O3-H4; formed C1-H4; barrier 84.6 ± 0.4 kcal/mol, ΔE 4.4 ± 0.4 kcal/mol

CCC(C)(C)C[C:1](C)([CH3:2])[OH:3] → CCC(C)(C)C[C:1](C)=[O:3].[CH4:2] (loss of methane): broken C1-C2, O3-H4; formed C2-H4; barrier 87.0 ± 0.4 kcal/mol, ΔE 3.3 ± 0.4 kcal/mol

CC(C)(O)[CH2:3][C:2](C)(C)[CH2:1]C → CC(C)(O)[CH3:3].C[CH:1]=[C:2](C)C (fragmentation): broken C1-H4, C2-C3; formed C3-H4; barrier 107.2 ± 0.4 kcal/mol, ΔE 15.6 ± 0.4 kcal/mol

CCC(C)(C)[CH2:1][C:2](C)(O)[CH3:3] → CCC(C)(C)[CH3:1].C[C:2](O)=[CH2:3] (fragmentation): broken C1-C2, C3-H4; formed C1-H4; barrier 108.2 ± 0.5 kcal/mol, ΔE 15.4 ± 0.4 kcal/mol

CCC(C)(C)C[C:1](O)([CH3:2])[CH3:3] → CCC(C)(C)C[C:1](O)=[CH2:2].[CH4:3] (loss of methane): broken C1-C3, C2-H4; formed C3-H4; barrier 109.6 ± 0.4 kcal/mol, ΔE 15.0 ± 0.4 kcal/mol